Loss of hydrogen sulfide, calculated (gas phase, no zero-point energy; products apart; closed-shell steps only)

(barrier, reaction energy; kJ/mol)
CC[C@H](S)[C@H](C)N → CC/C=C(\C)N.S: 305 ± 2, 71 ± 2
COC/C=C(/C)C(F)S → CO/C=C/C(C)=C\F.S: 243 ± 3, 47 ± 3
CC/C(O)=C(\O)CS → C=C(O)C(=O)CC.S: 147 ± 2, 7 ± 2
C#CC(C)(S)CC → C#CC(=C)CC.S: 267 ± 9, 74 ± 2
C=C/C(SC)=C(\O)S → C=CC(=C=O)SC.S: 200 ± 2, 57 ± 2
OC/C(Br)=C(\O)SS → O/C=C(\Br)C(O)=S.S: 241 ± 2, 6 ± 2